Isomers by computed energy, kJ/mol (gas phase, no zero-point energy; best shapes found; from a machine-learned potential)

O=C1CCCCC1CS  0
CCCCC1CSC1=O  30 ± 3
OC1=C(CS)CCCC1  35 ± 3
OC1=CCCCC1CS  45 ± 3
C=CCC/C(O)=C\CS  139 ± 3

COC[C@@H]1N=C[C@H](C)O1  0
COC/C=N/CC(C)=O  13 ± 3
COCC1=[NH+][CH-]C(C)O1  171 ± 3

C=CNCC(=N)CC  0
CCC1(N)CN=C1C  17 ± 2
C=C1NCC1(N)CC  37 ± 2
C#CC(N)(CC)CN  77 ± 2

NC(=O)CSC(=O)C[SiH3]  0
O=C1CSC(O)(C[SiH3])N1  28 ± 3
N=C(O)CSC(=O)C[SiH3]  56 ± 3
NC(=O)CS/C(O)=C/[SiH3]  66 ± 3
N/C(O)=C\SC(=O)C[SiH3]  91 ± 3
N=C1CSC(O)(C[SiH3])O1  94 ± 3
NC1(O)CS/C(=C/[SiH3])O1  101 ± 3
NC1(O)CS/C(=C\[SiH3])O1  103 ± 3

CB1CCN2CC12  0
C=CB(C)C1CN1  46 ± 2
C[B-]1=CC[NH+]2CC12  119 ± 2

O=C1C=C(CS)C=N1  0
N#C/C(=C\C=O)CS  11 ± 2
[C-]#[N+]C(=O)/C=C/CS  78 ± 2
O=C1C=C(CS)[C]N1  120 ± 2
N=C=C(C=C=O)CS  121 ± 2
OC1=CC(CS)=C=N1  269 ± 9

CN(C=N)C(=O)Cl  0
CO/C(Cl)=N/C=N  86 ± 2
COC1(Cl)N=CN1  186 ± 2

N#CC1(C#N)SCC1Br  0
N#CC(=N)C1=C(Br)CS1  38 ± 3
N#CC1=N[C@@]12SC[C@H]2Br  137 ± 3

CCC(=S)CF  0
CC/C(S)=C/F  7 ± 2
C=C(S)CCF  10 ± 2
C=CC(S)CF  21 ± 2
FCC1(S)CC1  35 ± 2

C/N=C(\F)C(C)Cl  0
C/N=C/C(C)(F)Cl  21 ± 2
C=NC(C)(Cl)CF  32 ± 2
CN1[C@@H](F)[C@@]1(C)Cl  102 ± 2